Easiest reactions found, calculated (gas phase, no zero-point energy; relative to the pair in contact; products in contact; closed-shell steps only)

From COc1ccc(CCl)cc1.C[O-]
- COCc1ccc(OC)cc1.[Cl-]: ΔE -49.8 ± 0.8 kcal/mol   activation energy 0.6 ± 0.8 kcal/mol  (substitution at carbon)

* * *

From CCl.O=N[O-]
- CON=O.[Cl-]: ΔE -7.9 ± 0.4 kcal/mol   activation energy 13.2 ± 0.4 kcal/mol  (substitution at carbon)

* * *

From C=[NH2+].SCCl
- NC[SH+]CCl: ΔE +7.8 ± 0.3 kcal/mol   activation energy 8.1 ± 0.3 kcal/mol  (addition)
- [NH3+]CSCCl: ΔE -17.7 ± 0.3 kcal/mol   activation energy 18.9 ± 0.3 kcal/mol  (addition)
- C=N.[SH2+]CCl: ΔE +27.6 ± 0.3 kcal/mol   activation energy 28.5 ± 0.4 kcal/mol  (hydrogen transfer between molecules)
- SC[NH2+]CCl: ΔE -7.9 ± 0.4 kcal/mol   activation energy 49.4 ± 0.3 kcal/mol
- [H][H].[NH2+]=CSCCl: ΔE +11.6 ± 0.3 kcal/mol   activation energy 67.2 ± 0.4 kcal/mol

* * *

From CC(C)CCl.[Br-]
- CC(C)CBr.[Cl-]: ΔE +6.6 ± 0.5 kcal/mol   activation energy 20.4 ± 0.4 kcal/mol  (substitution at carbon)
- C=CC.CBr.[Cl-]: ΔE +28.3 ± 0.5 kcal/mol   activation energy 97.6 ± 0.5 kcal/mol  (loss of chloride)

* * *

From CCl.[C-]#N
- CC#N.[Cl-]: ΔE -38.7 ± 0.3 kcal/mol   activation energy 9.6 ± 0.3 kcal/mol  (substitution at carbon)
- [C-]#[N+]C.[Cl-]: ΔE -14.9 ± 0.3 kcal/mol   activation energy 13.8 ± 0.3 kcal/mol  (substitution at carbon)

* * *

From CC(=O)CCCl.C[S-]
- C=CC(C)=O.CS.[Cl-]: ΔE -13.6 ± 0.6 kcal/mol   activation energy 10.0 ± 0.6 kcal/mol  (loss of chloride)
- CSCCC(C)=O.[Cl-]: ΔE -28.2 ± 0.6 kcal/mol   activation energy 12.0 ± 0.6 kcal/mol  (substitution at carbon)
- C=C([O-])CCCl.CS: ΔE +14.1 ± 0.6 kcal/mol   activation energy 16.6 ± 0.6 kcal/mol  (hydrogen transfer between molecules)
- C=C.CSC(C)=O.[Cl-]: ΔE -12.6 ± 0.6 kcal/mol   activation energy 31.7 ± 0.6 kcal/mol  (loss of chloride)

* * *

From C#CCCCl.[Br-]
- C#CCCBr.[Cl-]: ΔE +6.4 ± 0.5 kcal/mol   activation energy 21.1 ± 0.4 kcal/mol  (substitution at carbon)
- C#CC=C.Cl.[Br-]: ΔE +5.1 ± 0.4 kcal/mol   activation energy 34.6 ± 0.4 kcal/mol  (loss of hydrogen chloride)
- ClCCBr.[C-]#C: ΔE +61.3 ± 0.5 kcal/mol   activation energy 69.8 ± 0.4 kcal/mol  (substitution at carbon)

* * *

From SCCl.[C-]#N
- N#CCS.[Cl-]: ΔE -44.8 ± 0.3 kcal/mol   activation energy 9.4 ± 0.4 kcal/mol  (substitution at carbon)

* * *

From COc1ccc(CCl)cc1.[Br-]
- COc1ccc(CBr)cc1.[Cl-]: ΔE +6.0 ± 0.8 kcal/mol   activation energy 13.8 ± 0.8 kcal/mol  (substitution at carbon)

* * *

From CC(=O)[O-].COCCl
- COCOC(C)=O.[Cl-]: ΔE -13.5 ± 0.6 kcal/mol   activation energy 8.5 ± 0.6 kcal/mol  (substitution at carbon)
- C=O.COC(C)=O.[Cl-]: ΔE -8.0 ± 0.6 kcal/mol   activation energy 25.9 ± 0.6 kcal/mol  (loss of chloride)

* * *

From N#Cc1ccc(CCl)cc1.[OH-]
- N#Cc1c[c-]c(CCl)cc1.O: ΔE +3.6 ± 0.8 kcal/mol   activation energy 6.1 ± 0.8 kcal/mol  (hydrogen transfer between molecules)
- N#Cc1[c-]cc(CCl)cc1.O: ΔE +4.8 ± 0.8 kcal/mol   activation energy 10.2 ± 0.8 kcal/mol  (hydrogen transfer between molecules)

* * *

From C[C+](C)C.FC(F)(F)CCl
- CC(F)(F)F.[CH2+]C(C)(C)Cl: ΔE +37.2 ± 0.7 kcal/mol   activation energy 62.1 ± 0.7 kcal/mol
- CF.C[C+](C)C(F)(F)CCl: ΔE +29.5 ± 0.7 kcal/mol   activation energy 105.7 ± 0.7 kcal/mol